Calculated barriers for different R in [R]CBr with methoxide (substitution at carbon) (electronic energies, gas phase; relative to the pair in contact; lowest routes found)

R = aminomethyl: C[O-].NCCBr → COCCN.[Br-]

barrier, kJ/mol
CCBr.C[O-] → CCOC.[Br-]: 6 ± 2
CC(C)CBr.C[O-] → COCC(C)C.[Br-]: 7 ± 2
BrCC1CO1.C[O-] → COCC1CO1.[Br-]: 14 ± 2
BrCc1ccncc1.C[O-] → COCc1ccncc1.[Br-]: 20 ± 3
C[O-].NCCBr → COCCN.[Br-]: 38 ± 2
C[O-].N#CCCBr → COCCC#N.[Br-]: 17 ± 2